Lowest calculated barriers found (electronic energies, gas phase; products apart; closed-shell steps only)

reactant: C=CCS/N=C(\C)N=C
product: C=CCSN1CN=C1C
reaction energy: 9 ± 1 kcal/mol
barrier: 31 ± 1 kcal/mol

reactant: C=CCS/N=C(\C)N=C
product: C=CCC(C)(N=C)N=S
reaction energy: 23 ± 2 kcal/mol
barrier: 43 ± 1 kcal/mol

reactant: C=CCS/N=C(\C)N=C
product: C=CC=S.C=NC(C)=N
reaction energy: 12 ± 1 kcal/mol
barrier: 53 ± 1 kcal/mol

* * *

reactant: S=C1CCCC=N1
product: SC1=NC=CCC1
reaction energy: -1 ± 1 kcal/mol
barrier: 56 ± 1 kcal/mol

reactant: S=C1CCCC=N1
product: C=C.C=CN=C=S
reaction energy: 28 ± 1 kcal/mol
barrier: 56 ± 1 kcal/mol

reactant: S=C1CCCC=N1
product: SC1=CCCC=N1
reaction energy: 4 ± 1 kcal/mol
barrier: 60 ± 1 kcal/mol

reactant: S=C1CCCC=N1
product: C1CN=C2SC2C1
reaction energy: 23 ± 1 kcal/mol
barrier: 68 ± 1 kcal/mol

reactant: S=C1CCCC=N1
product: C=CCCN=C=S
reaction energy: 4 ± 1 kcal/mol
barrier: 69 ± 1 kcal/mol

reactant: S=C1CCCC=N1
product: S=C1CCC[C]N1
reaction energy: 32 ± 1 kcal/mol
barrier: 82 ± 1 kcal/mol

* * *

reactant: CC[C@@H]1OC2=CC(=O)[C@@H]1C2
product: CC[C@@H]1[C@@H]2C(=O)C[C@H]1C2=O
reaction energy: -56 ± 1 kcal/mol
barrier: 20 ± 2 kcal/mol

reactant: CC[C@@H]1OC2=CC(=O)[C@@H]1C2
product: C=C1O[C@@H](CC)[C@H]2C(=O)[C@@H]12
reaction energy: -29 ± 1 kcal/mol
barrier: 31 ± 1 kcal/mol

reactant: CC[C@@H]1OC2=CC(=O)[C@@H]1C2
product: CC[C@@H]1O[C@]23C=C(O)[C@]12C3
reaction energy: 19 ± 1 kcal/mol
barrier: 65 ± 1 kcal/mol

reactant: CC[C@@H]1OC2=CC(=O)[C@@H]1C2
product: CC[C@@H]1OC2=C=C(O)[C@@H]1C2
reaction energy: 35 ± 1 kcal/mol
barrier: 73 ± 1 kcal/mol

* * *

reactant: PC1=NCCCC1
product: C1CCN2PC2C1
reaction energy: 9 ± 1 kcal/mol
barrier: 59 ± 2 kcal/mol

reactant: PC1=NCCCC1
product: CCCCN=C=P
reaction energy: 15 ± 1 kcal/mol
barrier: 89 ± 1 kcal/mol